Calculated reactions, lowest barriers found (gas phase, no zero-point energy; products apart; from a machine-learned potential)

reaction, barrier, reaction energy (kJ/mol)
C#CNC(=O)N1OCS1 -> C#CN/C([O-])=N/[S+]1CO1 | 103 ± 9 | -94 ± 3
C#CNC(=O)N1OCS1 -> C#CNC(=O)N=S.C=O | 129 ± 9 | -30 ± 9
C#CNC(=O)N1OCS1 -> C#C/N=C(\[O-])[NH+]1OCS1 | 176 ± 3 | 108 ± 3
C#CNC(=O)N1OCS1 -> N=C=CSCON=C=O | 179 ± 9 | -102 ± 3
C/C=C1/[C@@H](O)ON[C@@H]1ON -> C/C=C1\C=NOC1O.[NH3+][O-] | 118 ± 3 | 125 ± 3
C/C=C1/[C@@H](O)ON[C@@H]1ON -> C/C=C(/C=O)C(NO)ON | 200 ± 3 | 25 ± 3
C/C=C1/[C@@H](O)ON[C@@H]1ON -> CCC1=CNOC1O.N=O | 202 ± 3 | 118 ± 3
C/C=C1/[C@@H](O)ON[C@@H]1ON -> C/C=C(\C(=N)ON)C(O)O | 387 ± 3 | -156 ± 3
C/C=C1/[C@@H](O)ON[C@@H]1ON -> C[C@@H]1C=C1[C@H](N=O)ON.O | 446 ± 3 | 281 ± 3